Calculated reactions (electronic energies, gas phase; machine-learned potential)

Start: CC[C@H](Cl)[C@@](C)(S)CF
→ C/C=C/C(C)(S)CF.Cl: barrier 211 ± 3 kJ/mol  (loss of hydrogen chloride)
→ C/C=C\C(C)(S)CF.Cl: barrier 237 ± 3 kJ/mol  (loss of hydrogen chloride)
→ CC[C@H](Cl)[C@](C)(F)CS: barrier 255 ± 3 kJ/mol
→ C=C(CF)C(Cl)CC.S: barrier 285 ± 9 kJ/mol  (loss of hydrogen sulfide)
→ CCC(Cl)C(C)=S.CF: barrier 357 ± 3 kJ/mol  (loss of fluoromethane)
→ CC[C@H](Cl)[C@]1(C)CS1.F: barrier 388 ± 3 kJ/mol  (loss of hydrogen fluoride)